Calculated reactions, lowest barriers found (gas phase, electronic energies; products apart; machine-learned potential)

COCC1=CC(C(F)(F)F)C1

| product | reaction energy (kJ/mol) | barrier (kJ/mol) | kind |
|---|---|---|---|
| C=C(/C=C\C(F)(F)F)COC | -7 ± 3 | 166 ± 3 | ring opening |
| C=C1CC(C(F)(F)F)C1.C=O | 30 ± 3 | 212 ± 4 | loss of formaldehyde |
| COCC1=CC(=C(F)F)C1.F | 137 ± 3 | 329 ± 3 | loss of hydrogen fluoride |
| COC=C=CC(C)C(F)(F)F | 12 ± 3 | 343 ± 9 |  |

CN(C)C1C=C(S(C)=O)C1

| product | reaction energy (kJ/mol) | barrier (kJ/mol) | kind |
|---|---|---|---|
| C=C(/C=C/N(C)C)S(C)=O | -69 ± 3 | 97 ± 3 | ring opening |
| [CH2-][S+](O)C1=CC(N(C)C)C1 | 115 ± 3 | 215 ± 3 | [1,3] hydrogen shift |
| C=NC.CS(=O)C1C=CC1 | 65 ± 3 | 247 ± 3 |  |
| C=S(=O)=C1CC(N(C)C)C1 | 183 ± 3 | 297 ± 3 | [1,4] hydrogen shift |

BrC1=CC(Cc2ccccc2)C1

| product | reaction energy (kJ/mol) | barrier (kJ/mol) | kind |
|---|---|---|---|
| C=C(Br)/C=C/Cc1ccccc1 | -38 ± 4 | 146 ± 4 | ring opening |
| C=C(Br)/C=C\Cc1ccccc1 | -23 ± 4 | 163 ± 4 | ring opening |
| BrC1=C[C@@H]2CC3=CC=CC[C@@H]3[C@H]12 | 68 ± 4 | 338 ± 4 |  |

CC(C)C1C=CC1

| product | reaction energy (kJ/mol) | barrier (kJ/mol) | kind |
|---|---|---|---|
| C=C/C=C/C(C)C | -49 ± 1 | 143 ± 1 | ring opening |
| C=C/C=C\C(C)C | -44 ± 1 | 171 ± 2 | ring opening |
| C1=CCC1.C=CC | 111 ± 1 | 256 ± 1 | loss of propene |

CC(=O)OC1C=C(c2ccc(F)cc2)C1

| product | reaction energy (kJ/mol) | barrier (kJ/mol) | kind |
|---|---|---|---|
| C=C(/C=C/OC(C)=O)c1ccc(F)cc1 | -16 ± 4 | 129 ± 4 | ring opening |

N#CC1C=C(CO)C1

| product | reaction energy (kJ/mol) | barrier (kJ/mol) | kind |
|---|---|---|---|
| C=C(/C=C/C#N)CO | -47 ± 2 | 146 ± 3 | ring opening |
| C=C(/C=C\C#N)CO | -45 ± 2 | 154 ± 2 | ring opening |
| C#N.O/C=C1\C=CC1 | 116 ± 2 | 320 ± 2 | loss of hydrogen cyanide |
| C=C1C=C(C#N)C1.O | 39 ± 2 | 341 ± 2 | loss of water |

C1=C(c2ccco2)CC1

| product | reaction energy (kJ/mol) | barrier (kJ/mol) | kind |
|---|---|---|---|
| C=CC(=C)c1ccco1 | -32 ± 2 | 145 ± 2 | ring opening |
| C1=C[C@@H]2C(=C3CC[C@H]32)O1 | 303 ± 2 | 323 ± 2 | ring closure (ring of 4) |
| C1=C/C(=C2\CC=CO2)C1 | 84 ± 2 | 357 ± 2 | [1,5] hydrogen shift |

CCC1C=C(N(C)C)C1

| product | reaction energy (kJ/mol) | barrier (kJ/mol) | kind |
|---|---|---|---|
| C=C(/C=C/CC)N(C)C | -22 ± 3 | 154 ± 3 | ring opening |
| C=C(/C=C\CC)N(C)C | -17 ± 3 | 165 ± 3 | ring opening |

NCC1=CCC1

| product | reaction energy (kJ/mol) | barrier (kJ/mol) | kind |
|---|---|---|---|
| C=CC(=C)CN | -39 ± 2 | 152 ± 2 | ring opening |
| C=C1C=CC1.N | 62 ± 2 | 321 ± 2 | loss of ammonia |
| C1CC2(C1)CN2 | 34 ± 2 | 341 ± 2 |  |
| C1=CCC1.C=N | 106 ± 2 | 456 ± 2 |  |

C=CCC1=C[C@@H]([C@@H]2CO2)C1

| product | reaction energy (kJ/mol) | barrier (kJ/mol) | kind |
|---|---|---|---|
| C=CCC(=C)/C=C\C1CO1 | -25 ± 2 | 160 ± 2 | ring opening |
| C=CCC1=CC(C(C)=O)C1 | -118 ± 2 | 262 ± 9 |  |
| C=CCC1(CC=O)C=CC1 | -82 ± 2 | 276 ± 2 |  |
| C1=C2CCC[C@H]2[C@H]1[C@@H]1CO1 | -20 ± 2 | 321 ± 9 |  |

OB(O)C1=CCC1

| product | reaction energy (kJ/mol) | barrier (kJ/mol) | kind |
|---|---|---|---|
| C=CC(=C)B(O)O | -41 ± 2 | 146 ± 2 | ring opening |
| CC/C=C1\OB1O | 111 ± 2 | 334 ± 2 |  |
| C#CB(O)O.C=C | 105 ± 2 | 334 ± 9 | retro-[2+2] cycloaddition |
| OB(O)C1=CC=C1.[H][H] | 290 ± 2 | 402 ± 2 | loss of hydrogen |

CC(=O)C1=CCC1

| product | reaction energy (kJ/mol) | barrier (kJ/mol) | kind |
|---|---|---|---|
| C=CC(=C)C(C)=O | -28 ± 1 | 146 ± 1 | ring opening |
| C=C(O)C1=CCC1 | 43 ± 1 | 285 ± 1 | [1,3] hydrogen shift |
| C/C(O)=C1/C=CC1 | 52 ± 1 | 342 ± 1 | [1,5] hydrogen shift |